Loss of formic acid, calculated (gas phase, no zero-point energy; products apart; closed-shell steps only; machine-learned potential, ±0.014 eV)

(reaction energy; eV)
CCCOC(O)O | CCCO.O=CO | 0.12
O=COC1CC1=O | O=C1C=C1.O=CO | 0.55
CCC(C)([SiH3])C(O)O | CCC(C)[SiH3].O=CO | 0.07
C=C(C(O)O)C(C)OC | C=CC(C)OC.O=CO | 0.14